Loss of hydrogen, calculated (gas phase, electronic energies; products apart; closed-shell steps only; from a machine-learned potential)

barrier, reaction energy in kcal/mol
C[SiH2]SC(=C=O)ON → C[SiH]1NOC(=C=O)S1.[H][H]: 49.6 ± 0.6, 5.6 ± 0.6
CN/C=C\CS → C/N=C/C=C\S.[H][H]: 67.2 ± 0.4, 28.8 ± 0.4
CC(C)CCCS → CC(C)CCC=S.[H][H]: 84.4 ± 0.5, 33.9 ± 0.5
C=C(CO)OP → C=C(C=O)OP.[H][H]: 93.6 ± 0.4, 24.4 ± 0.4
CCC(=O)C=O → O=C1CCC1=O.[H][H]: 97.8 ± 0.3, 36.7 ± 0.2
ClCC1=C(Cl)NCC1 → Cl/C=C1/CCN=C1Cl.[H][H]: 100.6 ± 0.6, 31.5 ± 0.6